Easiest reactions found, calculated (gas phase, no zero-point energy; reactants and products apart; closed-shell steps only)

C/C(=N\N(C)C(C)C)ON

| product | reaction energy (kcal/mol) | barrier (kcal/mol) |
|---|---|---|
| C/N=N/C(C)ON.C=CC | 28.9 ± 0.7 | 60.8 ± 0.7 |

---

C1CC1C1CS1.C=[N+](C)[O-]

| product | reaction energy (kcal/mol) | barrier (kcal/mol) |
|---|---|---|
| CN1CSC(C2CC2)CO1 | -28.8 ± 0.7 | 38.9 ± 0.8 |
| C=[N+](C)OCC([S-])C1CC1 | 44.7 ± 2.1 | 59.0 ± 2.2 |